Lowest calculated barriers found (gas phase, electronic energies; relative to separate molecules; products apart, ions in contact; closed-shell steps only; from a machine-learned potential, ±0.6 kcal/mol)

reaction, barrier, reaction energy (kcal/mol)
CO.OB(O)C1CN1 -> CC/[NH+]=C\[B-](O)(O)O | 82.2 | -28.2
CO.OB(O)C1CN1 -> CN1CC1B(O)O.O | 88.6 | -7.9
CC(=O)[C@H]1[CH+]CC[C@@H]1N -> N[C@H]1CCC[C@@H]1C1=[O+]C1 | 36.3 | 14.0
CC(=O)[C@H]1[CH+]CC[C@@H]1N -> C=C=O.[NH3+]C1C=CCC1 | 63.3 | -14.1
C#N.FC(F)(F)OC1CN1 -> N=CN1CC1OC(F)(F)F | 56.7 | -11.8